Computed reactions, easiest found (gas phase, electronic energies; products apart; closed-shell steps only; ±2 kJ/mol)

From C=NC(=O)CC(F)F
* C=C(F)F.CN=C=O, barrier 245 kJ/mol; ΔE = 60 kJ/mol
* C=NC(=O)/C=C/F.F, barrier 269 kJ/mol; ΔE = 82 kJ/mol  (loss of hydrogen fluoride)
* C=N/C(O)=C\C(F)F, barrier 276 kJ/mol; ΔE = 53 kJ/mol  ([1,3] hydrogen shift)
* C=N/C(O)=C/C(F)F, barrier 291 kJ/mol; ΔE = 52 kJ/mol  ([1,3] hydrogen shift)
* C=CF.C=NC(=O)F, barrier 295 kJ/mol; ΔE = 100 kJ/mol
* C/N=C1/OC1C(F)F, barrier 320 kJ/mol; ΔE = 145 kJ/mol
* C#N.O=CCC(F)F, barrier 336 kJ/mol; ΔE = 58 kJ/mol  (loss of hydrogen cyanide)